Lowest calculated barriers found (gas phase, electronic energies; reactants and products apart; closed-shell steps only; machine-learned potential)

product, barrier, reaction energy (kcal/mol)

Reactions of N#Cc1ccc(Cl)cc1.O=[N+]([O-])O
ON1ON=C(c2ccc(Cl)cc2)O1	46.4 ± 0.9	24.0 ± 0.9
N#CC1=CC=C(Cl)[C@H]2ON(O)O[C@@H]12	46.5 ± 0.9	25.3 ± 0.9
N#C[C@]12C=CC(Cl)=C[C@H]1ON(O)O2	50.5 ± 0.9	31.0 ± 0.9
N#CC1=C[C@H]2ON(O)O[C@@]2(Cl)C=C1	51.5 ± 0.9	25.4 ± 1.0

Reactions of CN.N#CCN
C=N.CN.[C-]#[NH+]	36.9 ± 0.4	42.3 ± 0.5
CNC(=N)CN	51.5 ± 0.4	-16.5 ± 0.4
N=C(CN)CN	91.8 ± 0.5	-10.3 ± 0.4